[1,2] hydrogen shift, calculated (electronic energies, gas phase; closed-shell steps only; ±0.5 kcal/mol)

barrier, reaction energy in kcal/mol
O=CC1=COBC1>>O=CC1=C[BH2-][O+]=C1  32.8  27.4
C/C=C1\[C]NN1C>>C/C=C1\C=NN1C  37.6  -38.0
CNC1=C(S)OCCN1C>>CNC1=[N+](C)CCOC1[S-]  40.5  7.4
CN(C)/C=N/S>>CN(C)/C=[NH+]/[S-]  47.1  8.3
CO[C@@H]1[C@@H]2[C@H](C)N21>>COC1[C-]2C(C)[NH+]21  51.8  40.6
O=CC1=COBC1>>O=CC1C=[BH-][O+]=C1  55.5  43.3
NCC1=CCO1>>NCC1=[O+][CH-]C1  67.3  45.1
CO/C(=N/N)C(C)F>>CO/C(=[NH+]/[NH-])C(C)F  69.8  34.2
CNC#CSCCO>>C/N=C\[C]SCCO  72.2  24.6
NC#COC1=CCN1N>>N=C[C]OC1=CCN1N  76.2  24.0
O=CC1=COBC1>>O=CC1[C]OBC1  78.0  58.2
CN1CNCC1(C)C>>CN1[CH-][NH2+]CC1(C)C  82.7  60.7